Loss of ethylene: 6 computed examples (electronic energies, gas phase; products apart; closed-shell steps only; ±0.5 kcal/mol)

(barrier, reaction energy; kcal/mol)
CCC1N=CC1=O>>C=C.O=C1C=NC1  60.5  +29.4
CCN(C=C=O)NC>>C=C.CN/N=C\C=O  56.4  +0.8
CCC(=C=O)SO>>C=C.OC#CSO  71.8  +62.0
C#CC(Cl)=C=NCC>>C#CC(Cl)C#N.C=C  40.4  +5.1
CCSNCNC>>C=C.CNCNS  81.6  +29.2
CCCC#CC(C)O>>C=C.C=C=CC(C)O  59.7  +27.4